Addition: 10 computed examples (electronic energies, gas phase; relative to separate molecules; closed-shell steps only; ±0.8 kcal/mol)

(barrier; kcal/mol)
- CNC1=CCN1.N#COC(=S)Br → CN(C(=N)OC(=S)Br)C1=CCN1: 38
- CO.CS(=O)(=O)OCF → COS(C)(=O)(O)OCF: 44
- CS(=O)(=O)OCB(O)O.O=COO → C=S(=O)(OCB(O)O)OC(O)OO: 63
- C=C/C=C/S.O=C1CC2CN12 → C=C[C@@H](C=S)[C@@]1(O)C[C@H]2CN21: 31
- C#C/N=C(/C)F.O[C@@H]1C[C@H]1S → C[C-](F)[N+]#CCO[C@@H]1C[C@H]1S: 53
- C=C/C=C/N=N.NSCC=O → N=NC/C=C\CC(=O)CSN: 43
- CC(=O)N=[N+]=[N-].[CH2-][S+](C)C → C/C([O-])=N/N=N\C[S+](C)C: 12
- C=P.CS(=O)(=O)OCC1CC1 → C=PO[SH](C)(=O)OCC1CC1: 64
- CO.CS(=O)(=O)OCC(N)=O → COS(C)(=O)(O)OCC(N)=O: 50
- C=C=C(P)C=C.NN(CO)CF → C=C=C(P)CCNN(CO)CF: 61